Computed reactions, easiest found (electronic energies, gas phase; machine-learned potential, ±0.6 kcal/mol)

product, barrier, reaction energy (kcal/mol)

C#CC(C)/C(CC)=N/N
C=C1[C@H](C)[C@@]1(CC)N=N	54.9	9.1